Calculated relative energies of isomers, eV (electronic energies, gas phase; best shapes found; machine-learned potential, ±0.03 eV)

isomer,energy
C[C@@H]1SCC[C@H](CF)C1=O,0.00
CC1=C(O)C(CF)CCS1,0.42
CC1SCCC(CF)=C1O,0.48
C=CC(=O)C(CF)CCS,0.96
CC(C=O)SC/C=C/CF,1.17
C/C=C(\O)C(CF)CC=S,1.28

---

isomer,energy
CC1SC2=C1CNC2=O,0.00
CC1SC2=C(O)NC=C21,0.51
CC1SC(C=O)=C1C=N,0.53
CC1SC(=C=O)/C1=C\N,0.95
C[C@@H]1S[C@H]2C(=O)[C@@]12C=N,1.71

---

isomer,energy
C=C(Br)C(=C)CN,0.00
NCC1=C(Br)CC1,0.18
Br[C@@H]1CC[C@]12CN2,0.50
NCC(Br)=C1CC1,0.63
NCC1=C(CBr)C1,1.21

---

isomer,energy
N#CC(=S)C(Cl)CO,0.00
N#C[C@H]1CO[C@]1(S)Cl,0.28
N#C[C@@]1(Cl)OC[C@@H]1S,0.47
N#C[C@@](S)(Cl)[C@H]1CO1,0.78
N=C1S[C@]1(Cl)[C@H]1CO1,1.39